Easiest reactions found, calculated (gas phase, no zero-point energy; reactants and products apart; closed-shell steps only)

{"reactant": "CP(C)CC=O.c1ccncc1", "reactions_kcal_mol": [{"product": "CP(C)C[C@H]1O[C@H]2C=C[C@@H]1C=N2", "barrier": 37.7, "reaction_energy": 15.3, "error": 0.9, "type": "[4+2] cycloaddition"}, {"product": "CP(C)C[C@H]1O[C@@H]2C=C[C@H]1C=N2", "barrier": 40.1, "reaction_energy": 15.1, "error": 0.9, "type": "[4+2] cycloaddition"}, {"product": "CP(C)[C@H](C=O)[C@H]1C=CCN=C1", "barrier": 69.1, "reaction_energy": 11.4, "error": 0.8, "type": "addition"}]}

{"reactant": "C=CCC/C=C/CO", "reactions_kcal_mol": [{"product": "C=CCC(C=C)CO", "barrier": 44.9, "reaction_energy": -0.4, "error": 0.3, "type": "[3,3] sigmatropic shift"}, {"product": "OCC1C=CCCC1", "barrier": 66.7, "reaction_energy": -22.3, "error": 0.3}, {"product": "C=C1CCC1CCO", "barrier": 102.3, "reaction_energy": 3.2, "error": 0.3}]}

{"reactant": "C=CCCC(=O)C(F)(F)F", "reactions_kcal_mol": [{"product": "C=CCOC(=C)C(F)(F)F", "barrier": 44.7, "reaction_energy": 20.5, "error": 0.7, "type": "[3,3] sigmatropic shift"}, {"product": "OC1(C(F)(F)F)CC=CC1", "barrier": 58.9, "reaction_energy": -13.7, "error": 0.7}, {"product": "FC(F)(F)C1=CCCCO1", "barrier": 63.8, "reaction_energy": -7.5, "error": 0.7}, {"product": "CC1CC=C(C(F)(F)F)O1", "barrier": 64.3, "reaction_energy": -5.8, "error": 0.7}, {"product": "FC(F)(F)C1CC=CCO1", "barrier": 67.6, "reaction_energy": -4.9, "error": 0.7}, {"product": "OC1(C(F)(F)F)C=CCC1", "barrier": 75.5, "reaction_energy": -13.2, "error": 0.7}, {"product": "C=CC/C=C(\\O)C(F)(F)F", "barrier": 76.5, "reaction_energy": 6.1, "error": 0.7, "type": "[1,3] hydrogen shift"}, {"product": "FC(F)=C1CCC(F)CO1", "barrier": 99.5, "reaction_energy": 13.6, "error": 2.1}]}

{"reactant": "C=[N+](C)[O-].CC(=O)NC(C)=O", "reactions_kcal_mol": [{"product": "C=NC.CC(=O)[NH+]([O-])C(C)=O", "barrier": 70.0, "reaction_energy": 45.0, "error": 0.8, "type": "substitution at oxygen"}]}

{"reactant": "CC(=O)C1CC1.CP(C)C", "reactions_kcal_mol": [{"product": "COC(C)(C1CC1)P(C)C", "barrier": 74.7, "reaction_energy": 9.6, "error": 0.7}, {"product": "C.CP(C)CC(=O)C1CC1", "barrier": 95.5, "reaction_energy": -2.5, "error": 0.7}]}

{"reactant": "COCC(C)=O.c1ccncc1", "reactions_kcal_mol": [{"product": "COC[C@]1(C)O[C@@H]2C=C[C@H]1C=N2", "barrier": 41.6, "reaction_energy": 15.9, "error": 0.9, "type": "[4+2] cycloaddition"}, {"product": "COC[C@]1(C)O[C@@H]2C=C[C@H]1N=C2", "barrier": 43.7, "reaction_energy": 18.7, "error": 0.9, "type": "[4+2] cycloaddition"}, {"product": "COCC(=O)CC1C=CCC=N1", "barrier": 72.2, "reaction_energy": 9.7, "error": 0.9, "type": "addition"}, {"product": "CC(=O)COCC1C=CNC=C1", "barrier": 82.0, "reaction_energy": 5.0, "error": 0.8, "type": "addition"}]}

{"reactant": "CC(=O)[N+](=O)[O-].O", "reactions_kcal_mol": [{"product": "CC(=O)O.O=NO", "barrier": 15.9, "reaction_energy": -18.9, "error": 0.5}, {"product": "C=C=O.O.O=NO", "barrier": 33.8, "reaction_energy": 18.5, "error": 0.5, "type": "loss of ketene"}, {"product": "CC(=O)O.O=[NH+][O-]", "barrier": 33.8, "reaction_energy": -11.3, "error": 0.5}]}

{"reactant": "CC(=C=C=O)CC=N", "reactions_kcal_mol": [{"product": "C#N.C=C(C)C=C=O", "barrier": 32.7, "reaction_energy": -5.5, "error": 0.6, "type": "loss of hydrogen cyanide"}, {"product": "C=CNC(=O)C#CC", "barrier": 37.4, "reaction_energy": -13.1, "error": 0.6, "type": "[3,3] sigmatropic shift"}, {"product": "C=C1CC(N)C1=C=O", "barrier": 65.4, "reaction_energy": -2.2, "error": 2.1}, {"product": "C=C=N.CC#CC=O", "barrier": 70.7, "reaction_energy": 31.5, "error": 0.6}]}